Computed reactions, easiest found (gas phase, no zero-point energy; reactants and products apart; closed-shell steps only; machine-learned potential)

reaction, barrier, reaction energy (kcal/mol)
COc1ccc([C@H]2C[C@@H]2C(=O)O)cc1>>COc1ccc([C@@H](C)[C@H]2OC2=O)cc1  63 ± 1  23 ± 1
COc1ccc([C@H]2C[C@@H]2C(=O)O)cc1>>C=C(C=C(O)O)c1ccc(OC)cc1  73 ± 1  15 ± 1
C1=CC=CN2CC=12>>C1#CCN=CC=C1  5 ± 1  -23 ± 1
CNOC(N)CN=S>>C=NS.CNOC=N  24 ± 2  1 ± 2
CNOC(N)CN=S>>CNOC(=N)CNS  40 ± 2  -21 ± 2
CNOC(N)CN=S>>CN1OC(N)CN1S  42 ± 2  -9 ± 2
CNOC(N)CN=S>>CNOC(N)/C=N\S  59 ± 2  -15 ± 2
CNOC(N)CN=S>>CNO.N=CCN=S  62 ± 2  21 ± 2
C=C1NCCCC1=S>>CC1=NCCCC1=S  59 ± 1  -7 ± 1
C=C1NCCCC1=S>>C=CCNC(=C)C=S  70 ± 2  18 ± 1
C=C1NCCCC1=S>>C=CCC(=S)C(C)=N  71 ± 1  10 ± 1
C=C1NCCCC1=S>>C=NC(=C)C(=S)CC  111 ± 1  17 ± 1
CC(=O)CCC(N)CCl>>C[C@]1(O)CC[C@H](CCl)N1  36 ± 1  -5 ± 1
CC(=O)CCC(N)CCl>>C=C(N)CCC(C)=O.Cl  59 ± 1  11 ± 1
CC(=O)CCC(N)CCl>>CC(=O)CCC([NH3+])[CH-]Cl  65 ± 1  59 ± 1
CC(=O)CCC(N)CCl>>C/C(O)=C\CC(N)CCl  67 ± 1  11 ± 1
CC(=O)CCC(N)CCl>>C.O=C1CCC(CCl)N1  73 ± 1  -10 ± 1
CC(=O)CCC(N)CCl>>CC(=O)CCC=N.CCl  85 ± 1  18 ± 1
CO[C@](C)(O)[C@](C)([SiH3])[SiH2]C>>CO.C[SiH2]C(C)([SiH3])C(C)=O  44 ± 1  8 ± 1
CO[C@](C)(O)[C@](C)([SiH3])[SiH2]C>>COC(C)=O.C[SiH2]C(C)[SiH3]  73 ± 1  -3 ± 1
CO[C@](C)(O)[C@](C)([SiH3])[SiH2]C>>C.COC(=O)C(C)([SiH3])[SiH2]C  78 ± 1  -8 ± 1
C[SiH2]C(C)Cl.O=C1NC1Br>>C[C@H](Cl)[Si@H](C)[C@@H](Br)NC=O  39 ± 1  -61 ± 1
CN(C)C1CC1>>C=CCN(C)C  67 ± 1  -4 ± 1
CN(C)C1CC1>>C/C=C/N(C)C  69 ± 1  -10 ± 1
CN(C)C1CC1>>C[NH+](C)C1[CH-]C1  70 ± 1  66 ± 1
CN(C)C1CC1>>[CH2-]/[N+](C)=C/CC  70 ± 1  23 ± 1
CN(C)C1CC1>>C=C(C)N(C)C  74 ± 2  -11 ± 1